Easiest reactions found, calculated (gas phase, electronic energies)

reaction, barrier, reaction energy (kcal/mol)
CC[Si]1(F)CN1>>[CH2-]/[NH+]=[Si](/F)CC  38.5 ± 2.0  24.2 ± 0.4
CC[Si]1(F)CN1>>[CH]N[SiH](F)CC  61.4 ± 0.4  21.5 ± 0.4
CC[Si]1(F)CN1>>C/C=[Si](/F)CN  62.2 ± 0.4  29.8 ± 0.4